Isomers, calculated energies in kcal/mol (electronic energies, gas phase; best shapes found)

| isomer | energy |
|---|---|
| CBCCN(C)C | 0.0 |
| CBC(C)N(C)C | 1.9 ± 0.5 |
| C[BH2-]CC=[N+](C)C | 15.1 ± 0.5 |

| isomer | energy |
|---|---|
| CN(C)C1COP(=O)(O)O1 | 0.0 |
| CN(C)/C=C/OP(=O)(O)O | 9.6 ± 0.7 |
| CN(C)/C=C/[OH+]P(=O)([O-])O | 39.1 ± 0.7 |
| CN(C)/C=C/OP(=O)([O-])[OH2+] | 41.0 ± 0.7 |

| isomer | energy |
|---|---|
| O=C=NCc1ccc(C(F)(F)F)cc1 | 0.0 |
| O=C=N/C=C1/C=CC(C(F)(F)F)=CC1 | 23.5 ± 1.0 |
| O=C1N=C[C@H]2C=CC(C(F)(F)F)=C[C@H]12 | 35.9 ± 1.0 |

| isomer | energy |
|---|---|
| CN1[C]C[C@]2(C)S[C@H]12 | 0.0 |
| C#CN(C)[C@H]1S[C@@H]1C | 7.9 ± 0.6 |
| C#CN(C)/C(S)=C/C | 11.7 ± 0.6 |
| C#CN(C)C(C)C=S | 12.7 ± 0.6 |
| C#CN(C)C(S)C=C | 15.2 ± 0.6 |
| C[C@@H]1C=C=[N+](C)[C@H]1[S-] | 45.5 ± 2.1 |